Retro-[2+2] cycloaddition, calculated reaction energy and barrier (gas phase, no zero-point energy; products apart; closed-shell steps only)

reaction energy, barrier in kJ/mol
CS[C@@]1([C@H](C)O)N[C@H](N)O1>>CSC(=O)C(C)O.N=CN  -47 ± 3  73 ± 3
CN1SCN1SN>>C/N=N/SN.C=S  20 ± 2  164 ± 9
C/C=N\O[C@@H](C)N1CO[C@@H]1C>>C/C=N\OC(C)/N=C\C.C=O  35 ± 3  168 ± 3
CC[C@@]1(Br)N=C[C@@H]1F>>C#N.CC/C(Br)=C/F  4 ± 2  211 ± 9
PCC12CN1CO2>>C=O.PCC1=NC1  47 ± 2  216 ± 2
O=C=NC1(Br)CNC1=O>>C=C(Br)N=C=O.N=C=O  25 ± 3  232 ± 3
CO[SiH2]C1(C(F)OC)CSC1>>C=C([SiH2]OC)C(F)OC.C=S  123 ± 3  249 ± 9
CCN1C(=O)C(=C=CCl)C1C>>CC=C=C=CCl.CCN=C=O  84 ± 3  263 ± 3
C=C1CCC1(F)C(=O)SN=O>>C=C(F)C(=O)SN=O.C=C=C  145 ± 3  278 ± 4
C[C@@H]1O[C@](C)(F)[C@@H]1O>>C/C(F)=C/O.CC=O  74 ± 2  318 ± 2